Substituent effects on [R]C1=CCC1 with ozone ([3+2] cycloaddition), calculated (electronic energies, gas phase; relative to separate molecules; lowest routes found)

R = 2-thienyl: C1=C(c2cccs2)CC1.O=[O+][O-] → c1csc([C@]23CC[C@H]2OOO3)c1

R,barrier / kcal/mol,reaction energy / kcal/mol
4-methylphenyl,-0.7 ± 0.6,-62.2 ± 0.6
2-furyl,-0.6 ± 1.1,-61.8 ± 1.1
methylthio,-0.5 ± 0.7,-63.3 ± 0.7
4-chlorophenyl,-0.3 ± 1.0,-61.7 ± 1.0
2-thienyl,0.0 ± 1.1,-58.0 ± 1.1
carbamoyl,0.2 ± 0.7,-66.5 ± 0.8
hydroxy,0.3 ± 0.3,-65.3 ± 0.4
carboxymethyl,0.4 ± 0.9,-67.5 ± 1.1
aminomethyl,0.9 ± 1.0,-66.4 ± 1.2
methoxymethyl,1.2 ± 0.6,-66.0 ± 0.9
propargyl,1.6 ± 0.9,-67.0 ± 1.1
cyanomethyl,1.8 ± 0.9,-65.6 ± 1.0
ethynyl,1.9 ± 0.7,-60.1 ± 0.8
2-hydroxyethyl,2.1 ± 0.4,-63.7 ± 0.5
propynyl,2.2 ± 0.7,-60.7 ± 0.8
cyclopropyl,2.3 ± 0.4,-65.3 ± 0.4
fluoro,2.5 ± 0.9,-67.0 ± 1.1
bromo,2.6 ± 0.9,-62.8 ± 1.1